Easiest reactions found, calculated (electronic energies, gas phase; products apart; from a machine-learned potential)

**CO[C]COC(C)=O**
* CC(=O)OCC1CO1, energy change -47.3 ± 0.3 kcal/mol; Ea = 29.6 ± 0.3 kcal/mol
* C[OH+][C-]1COC(=O)C1, energy change 12.7 ± 0.3 kcal/mol; Ea = 67.2 ± 0.3 kcal/mol
* C=C(O)OC[C]OC, energy change 26.7 ± 0.3 kcal/mol; Ea = 73.5 ± 0.3 kcal/mol
* C=C=O.CO[C]CO, energy change 40.4 ± 0.3 kcal/mol; Ea = 76.8 ± 0.3 kcal/mol
* CC(=O)CO[C]CO, energy change 11.4 ± 0.3 kcal/mol; Ea = 80.7 ± 0.3 kcal/mol

**CO[C]Cc1ccc(C)cc1**
* Cc1ccc(CC2CO2)cc1, energy change -46.2 ± 0.5 kcal/mol; Ea = 31.2 ± 0.5 kcal/mol

**CO[C]CB(O)O**
* C=C(OC)B(O)O, energy change -41.0 ± 0.5 kcal/mol; Ea = 17.0 ± 0.5 kcal/mol

**C#CCC[C]OC**
* C#CC/C=C/OC, energy change -47.9 ± 0.3 kcal/mol; Ea = 23.4 ± 0.3 kcal/mol

**CO[C]COC(F)(F)F**
* FC(F)(F)OCC1CO1, energy change -46.7 ± 0.6 kcal/mol; Ea = 30.6 ± 0.6 kcal/mol

**CO[C]C[N+](=O)[O-]**
* C=C(OC)ON=O, energy change -50.5 ± 0.5 kcal/mol; Ea = 31.4 ± 0.6 kcal/mol
* C#COC.O=NO, energy change -10.3 ± 0.5 kcal/mol; Ea = 32.2 ± 0.5 kcal/mol